Lowest calculated barriers found (gas phase, no zero-point energy; products apart; ±0.6 kcal/mol)

Reactant: C=CN(C)OC(C)S
Product: C/C=[N+](/C)[O-].CC=S
Barrier: 29.0 kcal/mol
Reaction energy: 11.3 kcal/mol

Reactant: C=CN(C)OC(C)S
Product: C/C=N\C.CC(=O)S
Barrier: 36.7 kcal/mol
Reaction energy: -35.0 kcal/mol

Reactant: C=CN(C)OC(C)S
Product: C/C=[N+](\C)[O-].CC=S
Barrier: 41.8 kcal/mol
Reaction energy: 16.4 kcal/mol

Reactant: C=CN(C)OC(C)S
Product: C=CN(C)O.CC=S
Barrier: 61.3 kcal/mol
Reaction energy: 19.0 kcal/mol